Easiest calculated reactions found for CC(=O)NCN=C=N, by partner (electronic energies, gas phase; reactants and products apart; closed-shell steps only; machine-learned potential, ±3 kJ/mol)

formaldehyde oxide: CC1=NCN(COO)C(=N)O1, barrier -31 kJ/mol, ΔE -227 kJ/mol
dimethylamine: CC(=O)NCNC#N.CNC, barrier 54 kJ/mol, ΔE -28 kJ/mol
N,N-dimethylvinylamine: CC(=O)NCN(C#N)C(C)N(C)C, barrier 66 kJ/mol, ΔE -104 kJ/mol
nitrone: CN1COC(C)(NCN=C=N)O1, barrier 89 kJ/mol, ΔE -13 kJ/mol
ethanol: CCOC(=N)NCNC(C)=O, barrier 134 kJ/mol, ΔE -123 kJ/mol
phosphaethene: CPO/C(C)=N\CN=C=N, barrier 150 kJ/mol, ΔE -64 kJ/mol
silane: CC(=O)NC/N=C/N[SiH3], barrier 152 kJ/mol, ΔE -173 kJ/mol
water: CC(=O)NC/N=C(/N)O, barrier 161 kJ/mol, ΔE -123 kJ/mol
hydrogen cyanide: CC(=O)N/C=N/C(=N)C=N, barrier 174 kJ/mol, ΔE -64 kJ/mol
phosphine: CC(=O)NC/N=C/NP, barrier 251 kJ/mol, ΔE -96 kJ/mol